Isomers by computed energy, kcal/mol (gas phase, electronic energies; best shapes found; ±0.6 kcal/mol)

isomer,energy
BC1CC=CC1=O,0.0
C#CCC[BH2-]C#[O+],20.0
BCC(=O)C=C=C,25.9
BCC(=O)CC#C,29.1
BC(C=O)CC#C,39.3
[BH3-]C(C#[O+])CC#C,56.4

isomer,energy
S=C1S[C@@H]2C[C@@]1(Cl)N=CP2,0.0
S=CSC1CC(Cl)=NC=P1,8.1
S=C(S)C1(Cl)CC=PC=N1,16.1
[SH+]=C1S[C@@H]2C[C@@]1(Cl)N=C[P-]2,18.2
CC1(Cl)N=CP=CSC1=S,19.3

isomer,energy
C=C1C[C@@H](C)[C@@H]2NP12,0.0
C=C1C[C@@H](C)[C@H]2NP12,0.1
C=C(CCC)PC#N,0.6
C=C1CC(C)C(=N)P1,0.9
C=C(P)CC(C)C#N,4.2
C=CC(=N)PC(=C)C,19.9
CC(=P)CC(C)=C=N,26.6

isomer,energy
C=CC(C)CC(=O)OC,0.0
C/C=C\CC(C=O)OC,27.6
C/C=C\C=C(/CO)OC,28.5
C/C=C\C=C(\CO)OC,30.1
C/C=C\CC1(OC)CO1,41.4

isomer,energy
OC1CCOP1,0.0
O/C=C\CPO,3.1
C=CC(O)PO,7.7

isomer,energy
C/C(=C\C=O)C(C)Cl,0.0
C=C(CC=O)C(C)Cl,3.2
C=C(/C=C/O)C(C)Cl,9.0
C[C@@H](Cl)C1=C[C@@H](O)C1,19.0
C[C@@H](Cl)[C@H]1C[C@@H]2O[C@H]12,31.5